Isomers by computed energy, kJ/mol (gas phase, electronic energies; best shapes found; from a machine-learned potential)

| isomer | energy |
|---|---|
| CC1=NC=CC1O | 0 |
| C/C=N/C=C\C=O | 20 ± 2 |
| C[C@H]1N=C[C@@H]2O[C@H]12 | 62 ± 2 |

| isomer | energy |
|---|---|
| C#C/C(=N/N)C(C)=S | 0 |
| C#C/C(N=N)=C(\C)S | 32 ± 2 |
| C#C/C(=N/N)C(=C)S | 37 ± 2 |
| C=C=C(N=N)C(=C)S | 58 ± 2 |

| isomer | energy |
|---|---|
| CC1=C(F)C(PO)=CC1 | 0 |
| C=C1CC/C(=P/O)C1F | 14 ± 3 |
| C=C1CC=C(PO)C1F | 22 ± 3 |

| isomer | energy |
|---|---|
| N#Cc1ccc(C(O)/C([O-])=C/CCl)cc1 | 0 |
| N#Cc1ccc(/C(O)=C(\[O-])CCCl)cc1 | 1 ± 4 |
| N#Cc1ccc(C([O-])C(=O)CCCl)cc1 | 40 ± 4 |
| N#Cc1ccc(C([O-])(C=O)CCCl)cc1 | 42 ± 4 |
| N#Cc1c[c-]c(C(O)C(=O)CCCl)cc1 | 122 ± 4 |

| isomer | energy |
|---|---|
| COC1[SiH2]ON=C1C | 0 |
| O/N=C1\CCOC1[SiH3] | 88 ± 2 |
| COC([SiH3])C1=NOC1 | 229 ± 2 |
| C=C(N=O)C([SiH3])OC | 232 ± 2 |
| COC([SiH2-])C(C)=[N+]=O | 344 ± 9 |
| C=C([NH+]=O)C([SiH2-])OC | 353 ± 9 |

| isomer | energy |
|---|---|
| C=C([O-])C(O)C(F)(F)F | 0 |
| CC(=O)C([O-])C(F)(F)F | 26 ± 3 |
| C/C([O-])=C(\O)C(F)(F)F | 40 ± 3 |
| C/C(O)=C(\[O-])C(F)(F)F | 49 ± 3 |
| COC([C-]=O)C(F)(F)F | 222 ± 3 |

| isomer | energy |
|---|---|
| [O-]/C(=C\Cl)CO | 0 |
| O=CC([O-])CCl | 37 ± 2 |
| O=C(C[O-])CCl | 55 ± 2 |
| [O-]/C(=C/O)CCl | 56 ± 2 |
| [CH2-]OC(=O)CCl | 149 ± 2 |

| isomer | energy |
|---|---|
| C[C@H]1PNC(=O)[C@]1(O)CN | 0 |
| C[C@H]1PN=C(O)[C@]1(O)CN | 65 ± 3 |
| C[C@@H](P=N)[C@](O)(C=O)CN | 147 ± 3 |

| isomer | energy |
|---|---|
| CC[C@@]1(O)C(=O)SC(=S)[C@H]1N | 0 |
| CC[C@]1(C(=O)S)OC(=S)[C@H]1N | 79 ± 3 |
| CC[C@]1(C(O)=S)OC(=S)[C@H]1N | 93 ± 3 |
| CCC1=C(O)SS/C(=C\N)O1 | 126 ± 3 |
| CC[C@@]12O[C@@](S)(OC1=S)[C@H]2N | 148 ± 3 |

| isomer | energy |
|---|---|
| CC1=C2C[Si]12C | 0 |
| C=C1C(=C)[SiH]1C | 13 ± 2 |
| C=C=C1C[SiH]1C | 21 ± 2 |
| C=C=C(C)[SiH]=C | 41 ± 2 |